Calculated reactions, lowest barriers found (gas phase, no zero-point energy; reactants and products apart; machine-learned potential)

Reactions of C=C(BS)C(CC)CCC
→ CCC[C@H](CC)[C@@]1(C)BS1: barrier 2.00 ± 0.03 eV   ΔE = 0.37 ± 0.03 eV
→ C=C.CCC/C=C(\C)BS: barrier 2.42 ± 0.03 eV   ΔE = 1.00 ± 0.03 eV
→ C=CBS.CC/C=C\CC: barrier 3.31 ± 0.03 eV   ΔE = 1.07 ± 0.03 eV
→ CCC[C@H]1CCC[C@H]1BS: barrier 3.91 ± 0.03 eV   ΔE = -0.47 ± 0.03 eV
→ C=C.C=C(BS)C(C)CC: barrier 4.21 ± 0.09 eV   ΔE = 1.11 ± 0.03 eV

Reactions of [BH3-]OC(/C=C/F)=[O+]\C
→ BO/C(=C\CF)OC: barrier 0.75 ± 0.02 eV   ΔE = -0.93 ± 0.02 eV

Reactions of CCCN=C=O.O=C=C(F)P
→ CCCN(C=O)C(=O)C(F)=P: barrier 1.05 ± 0.03 eV   ΔE = -1.33 ± 0.03 eV
→ CC/C=N\C(=O)O/C=C(/F)P: barrier 1.46 ± 0.03 eV   ΔE = -0.64 ± 0.03 eV
→ CCCNC(=O)C1(F)PC1=O: barrier 1.48 ± 0.03 eV   ΔE = -0.48 ± 0.03 eV
→ CC/C=N/C(=O)C(F)(P)C=O: barrier 1.66 ± 0.03 eV   ΔE = -0.79 ± 0.03 eV